Computed reactions and their energies (electronic energies, gas phase; products apart; closed-shell steps only)

N=C1/C(=N\C=O)OC1Cl
  NC1=C(N=C=O)OC1Cl   ΔE = -0.8 ± 0.6 kcal/mol  ([1,5] hydrogen shift)
  N=C=CCl.O=C=NC=O   ΔE = +5.4 ± 0.6 kcal/mol  (retro-[2+2] cycloaddition)
  O[C@H]1N=C2O[C@H](Cl)C2=N1   ΔE = +29.9 ± 0.6 kcal/mol
  Cl[C@H]1O[C@]23N=CO[C@]12N3   ΔE = +48.9 ± 0.6 kcal/mol
  N#C/C(=N\C=O)OCCl   ΔE = -7.5 ± 0.6 kcal/mol

O=C/C(O)=C\CO
  O=C1[C@H](O)[C@H]1CO   ΔE = +31.5 ± 0.3 kcal/mol
  OC1=CCOC1O   ΔE = -2.6 ± 0.3 kcal/mol
  O/C=C(/O)C1CO1   ΔE = +24.6 ± 0.3 kcal/mol
  O=CC(=O)CCO   ΔE = -4.9 ± 0.3 kcal/mol  ([1,3] hydrogen shift)
  C=CC(=O)C=O.O   ΔE = +8.2 ± 0.3 kcal/mol  (loss of water)
  O=C[C@H](O)[C@@H]1CO1   ΔE = +18.4 ± 0.3 kcal/mol

CB/C(=C\OC)CC
  C.CB=C(C=O)CC   ΔE = +10.7 ± 0.6 kcal/mol  (loss of methane)
  CBC1(CC)COC1   ΔE = +8.8 ± 0.6 kcal/mol

CC(Br)C(C)(C)CCl
  Br.C=CC(C)(C)CCl   ΔE = +22.6 ± 0.6 kcal/mol  (loss of hydrogen bromide)
  CC(Br)CC(C)(C)Cl   ΔE = -2.3 ± 0.6 kcal/mol
  CC1(C)CCC1Br.Cl   ΔE = +20.2 ± 0.6 kcal/mol  (loss of hydrogen chloride)
  CC(C)=CCl.CCBr   ΔE = +23.1 ± 0.6 kcal/mol